[R]C=C=C with water (addition): computed barriers for 7 substituents R (gas phase, electronic energies; relative to separate molecules; closed-shell steps only; lowest routes found)

R = amino: C=C=CN.O → C=CC(N)O

barrier, reaction energy (kcal/mol)
amino: 39.9 ± 0.3, -27.5 ± 0.3
hydroxymethyl: 55.1 ± 0.2, -25.5 ± 0.3
methoxymethyl: 55.4 ± 0.3, -25.5 ± 0.3
mercapto: 55.5 ± 0.3, -25.1 ± 0.3
2-furyl: 58.3 ± 0.4, -19.7 ± 0.4
4-chlorophenyl: 58.9 ± 0.8, -19.8 ± 0.8
methylsulfinyl: 60.8 ± 0.5, -28.6 ± 0.5